Calculated reaction path (electronic energies, gas phase; from a machine-learned potential, ±3 kJ/mol)

C=COC(/C=C\C=O)CC#N → N#CC/C=C/C(C=O)CC=O ([3,3] sigmatropic shift)

Start (Å)
C 2.112 -0.205 0.514
C 0.788 -0.417 0.535
C -0.210 0.074 -0.475
O -1.502 0.139 0.110
C -1.647 1.131 1.035
C -2.680 1.169 1.869
C 2.813 0.564 -0.526
O 2.313 0.921 -1.574
C -0.327 -0.864 -1.674
C -0.576 -2.247 -1.266
N -0.747 -3.339 -0.928
H 2.725 -0.601 1.313
H 0.360 -1.001 1.342
H 0.080 1.055 -0.855
H -0.878 1.897 1.020
H -2.778 1.995 2.552
H -3.430 0.391 1.864
H 3.864 0.814 -0.307
H 0.594 -0.818 -2.250
H -1.150 -0.525 -2.300

Saddle point (Å), 120 kJ/mol above the start
C 1.186 0.184 1.029
C 0.690 -0.772 0.162
C 0.125 -0.430 -1.066
O -1.485 0.436 -0.414
C -1.180 1.372 0.402
C -0.836 1.116 1.715
C 1.717 1.509 0.637
O 1.750 1.953 -0.490
C -0.528 -1.448 -1.956
C -1.004 -2.626 -1.235
N -1.352 -3.561 -0.650
H 1.468 -0.125 2.028
H 0.464 -1.750 0.571
H 0.478 0.455 -1.570
H -1.020 2.375 0.001
H -0.608 1.936 2.383
H -1.072 0.157 2.152
H 2.114 2.101 1.479
H 0.182 -1.772 -2.719
H -1.368 -0.981 -2.466

Product (Å), -51 kJ/mol from the start
C 0.610 0.447 1.115
C 0.362 -0.641 0.112
C 0.398 -0.528 -1.214
O -2.802 1.259 0.567
C -1.630 1.521 0.662
C -0.722 0.948 1.720
C 1.431 1.643 0.690
O 1.866 1.875 -0.409
C 0.088 -1.655 -2.165
C -0.224 -2.916 -1.494
N -0.464 -3.900 -0.936
H 1.173 0.024 1.956
H 0.079 -1.594 0.547
H 0.677 0.402 -1.684
H -1.156 2.227 -0.045
H -0.517 1.739 2.450
H -1.243 0.142 2.231
H 1.623 2.347 1.523
H 0.937 -1.823 -2.829
H -0.757 -1.386 -2.801

Changing bonds at start, saddle and product (Å; atoms numbered as listed): C3–O4 1.42, 1.94, 4.08; C1–C6 5.17, 2.33, 1.55


N[C@@H]1N[C@](CO)(N=O)CC1=O → C=O.NC1N/C(=N/O)CC1=O (loss of formaldehyde)

Start (Å)
N -1.901 1.311 -1.321
C -1.482 -0.025 -0.965
N -1.016 -0.303 0.397
C 0.417 -0.109 0.511
C 0.970 -0.926 1.660
O 2.359 -0.719 1.824
N 0.607 1.346 0.925
O 0.943 2.094 0.043
C 0.966 -0.446 -0.859
C -0.240 -0.414 -1.783
O -0.239 -0.658 -2.957
H -2.763 1.563 -0.860
H -1.203 2.011 -1.112
H -2.302 -0.699 -1.206
H -1.550 0.141 1.132
H 0.817 -1.979 1.436
H 0.418 -0.687 2.572
H 2.492 0.087 2.326
H 1.711 0.266 -1.203
H 1.412 -1.439 -0.871

Saddle point (Å), 118 kJ/mol above the start
N -2.286 0.960 -1.566
C -1.548 -0.086 -0.910
N -1.032 0.190 0.428
C 0.343 0.344 0.478
C 1.056 -1.137 1.678
O 2.348 -1.049 1.665
N 0.891 1.122 1.425
O 2.182 1.260 1.275
C 0.944 0.030 -0.860
C -0.252 -0.405 -1.684
O -0.224 -0.922 -2.765
H -3.218 1.054 -1.193
H -1.819 1.856 -1.513
H -2.178 -0.975 -0.908
H -1.581 0.733 1.076
H 0.605 -1.843 0.984
H 0.506 -0.961 2.601
H 2.565 0.031 1.591
H 1.391 0.937 -1.273
H 1.726 -0.727 -0.838

Product (Å), -32 kJ/mol from the start
N -2.213 1.233 -1.584
C -1.679 -0.111 -1.663
N -1.157 -0.702 -0.436
C 0.191 -0.404 -0.281
C 1.507 -0.135 3.970
O 2.278 0.633 3.447
N 0.736 -0.321 0.869
O 2.124 -0.102 0.725
C 0.799 -0.183 -1.629
C -0.415 -0.102 -2.542
O -0.414 -0.043 -3.739
H -3.100 1.245 -1.100
H -1.581 1.851 -1.093
H -2.435 -0.753 -2.109
H -1.718 -0.640 0.401
H 1.178 -1.050 3.464
H 1.110 0.068 4.973
H 2.372 0.188 1.615
H 1.380 0.737 -1.661
H 1.457 -0.996 -1.935

Bond lengths, start to saddle to product (Å; atoms in order): C4–C5 1.51, 2.04, 4.46; O6–H18 0.96, 1.10, 1.89; O8–H18 3.41, 1.33, 0.97